Calculated reactions, lowest barriers found (electronic energies, gas phase; products apart; closed-shell steps only)

Reactions of O=C(NC1CC1)N[N+](=O)[O-]
- N=[N+]([O-])O.O=C=NC1CC1: activation energy 1.46 ± 0.03 eV   energy change 1.22 ± 0.03 eV
- O=C(/N=[N+](\[O-])O)NC1CC1: activation energy 1.86 ± 0.03 eV   energy change 0.62 ± 0.03 eV  ([1,3] hydrogen shift)
- N=[N+]([O-])OC(=O)NC1CC1: activation energy 1.90 ± 0.03 eV   energy change 0.60 ± 0.03 eV  ([1,3] shift of a group)
- N=C(NC1CC1)O[N+](=O)[O-]: activation energy 2.29 ± 0.03 eV   energy change 1.45 ± 0.03 eV  ([1,3] shift of a group)
- N=C=O.O=[N+]([O-])NC1CC1: activation energy 2.65 ± 0.03 eV   energy change 0.65 ± 0.03 eV  (loss of isocyanic acid)
- O=C1NN([O-])OCC/C=[NH+]/1: activation energy 3.67 ± 0.09 eV   energy change 2.64 ± 0.09 eV  ([1,6] shift of a group)


Reactions of C=C(C)C(=O)C(O)CO
- C=C(C)/C(O)=C/O.C=O: activation energy 1.86 ± 0.02 eV   energy change 1.30 ± 0.02 eV  (loss of formaldehyde)
- CC(C)=C=O.O=CCO: activation energy 2.58 ± 0.02 eV   energy change 1.04 ± 0.02 eV
- CC1(C)OC(CO)C1=O: activation energy 2.99 ± 0.02 eV   energy change 0.33 ± 0.02 eV
- C=CC.O=CCO.[C-]#[O+]: activation energy 3.15 ± 0.02 eV   energy change 1.09 ± 0.02 eV
- C=C(C)C(=O)/C=C/O.O: activation energy 3.30 ± 0.02 eV   energy change 0.41 ± 0.02 eV  (loss of water)
- C=C(C)C=O.O=CCO: activation energy 4.44 ± 0.02 eV   energy change 0.85 ± 0.02 eV
- C=C(C)C(=O)C=O.CO: activation energy 4.90 ± 0.02 eV   energy change 1.09 ± 0.02 eV  (loss of methanol)


Reactions of C/C=C1\CCC1(C)O
- C/C=C(\CC)C(C)=O: activation energy 3.28 ± 0.01 eV   energy change -0.82 ± 0.01 eV
- C.C/C=C1\CCC1=O: activation energy 3.82 ± 0.01 eV   energy change 0.30 ± 0.01 eV  (loss of methane)


Reactions of O=C(NC1CCC1)NC1CO1
- [O-]/C(=N\C1CO1)[NH2+]C1CCC1: activation energy 2.09 ± 0.03 eV   energy change 1.24 ± 0.03 eV  ([1,3] hydrogen shift)
- NC1CO1.O=C=NC1CCC1: activation energy 2.26 ± 0.03 eV   energy change 0.91 ± 0.03 eV
- CC(=O)NC(=O)NC1CCC1: activation energy 2.64 ± 0.09 eV   energy change -1.72 ± 0.03 eV
- C=CCCNC(=O)NC1CO1: activation energy 3.24 ± 0.03 eV   energy change -0.05 ± 0.03 eV
- CCC/C=N/C(=O)NC1CO1: activation energy 3.52 ± 0.03 eV   energy change -0.25 ± 0.03 eV


Reactions of CC1=C[C@@H]2O[C@@H]2O1
- CC(=O)/C=C\C=O: activation energy 0.70 ± 0.01 eV   energy change -0.69 ± 0.01 eV
- CC1=CC(=O)CO1: activation energy 2.21 ± 0.01 eV   energy change -1.27 ± 0.01 eV


Reactions of C[Si](C)(C)NC(N)=O
- C[Si](C)(C)OC(=N)N: activation energy 0.94 ± 0.02 eV   energy change 0.28 ± 0.02 eV  ([1,3] shift of a group)
- C[Si](C)(C)/N=C(\N)O: activation energy 1.97 ± 0.03 eV   energy change 0.69 ± 0.02 eV  ([1,3] hydrogen shift)
- C[Si](C)(C)NC(=N)O: activation energy 2.01 ± 0.02 eV   energy change 0.67 ± 0.02 eV  ([1,3] hydrogen shift)
- C[Si](C)(C)N=C=O.N: activation energy 2.26 ± 0.02 eV   energy change 0.48 ± 0.02 eV  (loss of ammonia)
- C[Si](C)(C)[NH2+]C(=N)[O-]: activation energy 2.32 ± 0.02 eV   energy change 1.52 ± 0.02 eV  ([1,3] hydrogen shift)


Reactions of CC(=C/Br)/C=C/CCNO
- CC1=C[C@@H](CCNO)[C@H]1Br: activation energy 2.15 ± 0.03 eV   energy change 0.30 ± 0.03 eV  (ring closure (ring of 4))
- C=CC/C(C)=C\Br.C=NO: activation energy 2.26 ± 0.03 eV   energy change 0.73 ± 0.03 eV
- C/C(=C/Br)CC1CCNO1: activation energy 2.62 ± 0.03 eV   energy change -0.35 ± 0.03 eV
- CC(=C/Br)/C=C/CC=N.O: activation energy 2.66 ± 0.03 eV   energy change -1.11 ± 0.03 eV  (loss of water)
- C/C(=C\[C@@H]1C[C@@H]1NO)CBr: activation energy 4.01 ± 0.03 eV   energy change 0.34 ± 0.03 eV
- CC/C=C/C(C)=C\Br.N=O: activation energy 5.00 ± 0.03 eV   energy change 1.21 ± 0.03 eV


Reactions of CC/C(C)=N/C(O)O
- CC/C(C)=N/C=O.O: activation energy 1.88 ± 0.02 eV   energy change 0.24 ± 0.02 eV  (loss of water)
- C=C(CC)/N=C\O.O: activation energy 2.45 ± 0.02 eV   energy change 0.57 ± 0.02 eV  (loss of water)
- C/C=C(C)/N=C/O.O: activation energy 2.99 ± 0.03 eV   energy change 0.50 ± 0.02 eV  (loss of water)
- C=C(CC)NC(O)O: activation energy 3.49 ± 0.03 eV   energy change 0.13 ± 0.02 eV